Isomers by computed energy, kcal/mol (electronic energies, gas phase; best shapes found; from a machine-learned potential)

| isomer | energy |
|---|---|
| O=CCC1CCC=C1C(F)F | 0.0 |
| OC/C=C1/CCC=C1C(F)F | 10.2 ± 0.8 |
| FC(F)C1=CCC[C@H]1[C@H]1CO1 | 22.3 ± 0.8 |

---

| isomer | energy |
|---|---|
| CC(=O)C1C=CCC1 | 0.0 |
| O=CCC1C=CCC1 | 6.7 ± 0.3 |
| OC/C=C1/C=CCC1 | 13.1 ± 0.3 |
| C1=C[C@H]([C@@H]2CO2)CC1 | 28.6 ± 0.3 |

---

| isomer | energy |
|---|---|
| FC1OCNN=CS1 | 0.0 |
| FCOC/N=N/C=S | 17.5 ± 0.6 |
| [C-]#[N+]NCOC(F)S | 26.7 ± 0.6 |

---

| isomer | energy |
|---|---|
| C=CN(O)C#CC(=O)O | 0.0 |
| C/C=[N+](\[O-])C#CC(=O)O | 4.2 ± 0.6 |
| OC1=C=C2C(CO1)N2O | 57.4 ± 0.6 |

---

| isomer | energy |
|---|---|
| N#CC1=CCCC1N | 0.0 |
| C=C/C(C#N)=C(\C)N | 4.4 ± 0.6 |
| N#C[C@]12CCC[C@H]1N2 | 11.8 ± 0.6 |
| CC/C=C(/C#N)C=N | 13.1 ± 0.6 |
| N#C/C=C/CCC=N | 14.8 ± 0.6 |
| N=C1NC2CCC=C12 | 33.5 ± 0.6 |
| N=C=C=CCCC=N | 54.6 ± 0.6 |

---

| isomer | energy |
|---|---|
| CC1=C(N(C)C(F)=S)CCC1 | 0.0 |
| CC1=CCCC1N(C)C(F)=S | 0.3 ± 0.8 |
| C=CC1(N(C)C(F)=S)CCC1 | 26.1 ± 0.8 |
| C[C@H]1[C@@H]2CC[C@]12N(C)C(F)=S | 30.9 ± 0.8 |

---

| isomer | energy |
|---|---|
| C[C@]12OCC[C@H]1COC2=O | 0.0 |
| C=C[C@H]1COC(=O)[C@@]1(C)O | 7.9 ± 0.4 |
| C[C@H]1O[C@]2(C)C(=O)OC[C@H]12 | 14.4 ± 0.4 |
| C[C@@H]1O[C@]2(C)C(=O)OC[C@H]12 | 14.8 ± 0.4 |
| C=CC(COC=O)C(C)=O | 15.7 ± 0.4 |
| C/C=C\COC(=O)C(C)=O | 16.8 ± 0.4 |
| C=CCCOC(=O)C(C)=O | 17.6 ± 0.4 |
| C=C[C@H]1CO[C@@]2(O)O[C@@]12C | 36.3 ± 0.4 |

---

| isomer | energy |
|---|---|
| CS(=O)(=O)C1C=CCC1 | 0.0 |
| C=S(=O)(O)C1C=CCC1 | 45.8 ± 0.6 |
| CS(=O)(O)=C1C=CCC1 | 48.0 ± 0.6 |

---

| isomer | energy |
|---|---|
| CC(C)(C)CS[SiH](N)S | 0.0 |
| CC(C)(CS)C[SiH](N)S | 17.8 ± 0.6 |
| CC(C)(C)C[SH+][SiH](N)[S-] | 21.1 ± 0.6 |

---

| isomer | energy |
|---|---|
| C/C=C1/[C@@H](C)CC[C@H]1O | 0.0 |
| C=CC(O)/C(=C/C)CC | 19.2 ± 0.4 |
| C=CC1OC1(CC)CC | 25.3 ± 0.4 |
| C=C[C@]1(CC)[C@H](C)[C@H]1O | 26.4 ± 0.4 |